Calculated reactions, lowest barriers found (electronic energies, gas phase; reactants and products apart; closed-shell steps only; machine-learned potential)

product, barrier, reaction energy (kJ/mol)

Start: CC1CC/C(=C/N)C1=O
CC1CCC(C=N)=C1O	46 ± 3	31 ± 3  ([1,5] hydrogen shift)
CC1=C(O)/C(=C\N)CC1	328 ± 3	68 ± 3  ([1,3] hydrogen shift)
C=CCC/C(C=O)=C/N	370 ± 3	105 ± 3
C=CCCC(=C=O)CN	370 ± 3	171 ± 3
C=C(C)C(=O)C(=C)CN	411 ± 9	129 ± 3

---

Start: C=C1CN=CC1[SiH3]
C[C@]12CN=C[C@H]1[SiH2]2	224 ± 2	32 ± 2
C=C1C[NH+]=CC1[SiH2-]	268 ± 2	130 ± 2  ([1,4] hydrogen shift)
[SiH3][C@]12C=NC[C@H]1C2	269 ± 9	22 ± 2
C=C1CN[C]C1[SiH3]	322 ± 2	132 ± 2  ([1,2] hydrogen shift)

---

Start: C=C1NC(=S)O1.CNCC(=O)O
C=C1NC([S-])([NH+](C)CC(=O)O)O1	33 ± 4	3 ± 4  (addition)
C=C(O)N=C=S.CNCC(=O)O	96 ± 4	-60 ± 4

---

Start: C[C@H]1C[C@H](C)C(=C=O)[C@H](N)S1
C[C@H]1C[C@H](C)/C(=C/N)C(=O)S1	187 ± 3	-92 ± 3  ([1,3] shift of a group)
CC(=S)CC(C)/C(C=O)=C/N	205 ± 3	5 ± 3
C[C@@H](C[C@H](C)C#CO)SC=N	208 ± 3	174 ± 3
C[C@@H](C[C@H](C)S)C(=C=O)C=N	238 ± 3	49 ± 3
C[C@H]1C[C@H](C)[C@]2(C=O)N[C@@H]2S1	305 ± 9	34 ± 3
C/C=C\[C@H](C)C(=C=O)[C@H](N)S	338 ± 9	99 ± 3

---

Start: BrC1C=CP1
P=C/C=C/Br	94 ± 1	-5 ± 1  (ring opening)
Br[C@H]1[C@@H]2CP12	221 ± 8	-3 ± 1
Br[C@H]1[C@@H]2P[C@H]12	228 ± 2	68 ± 2
BrC1=CC=P1.[H][H]	297 ± 2	235 ± 2  (loss of hydrogen)

---

Start: CCC1=NC[C@H]2COS[C@H]2C1
CCC1=NC[C@@H](C=O)[C@@H](S)C1	278 ± 9	-37 ± 3
CC[C@]12C[C@H](S1)[C@H](C=O)CN2	292 ± 3	-9 ± 3
CCC1=NCC(CO)C(=S)C1	328 ± 9	-23 ± 3
CC=C=NC[C@H]1COS[C@H]1C	437 ± 3	131 ± 3